Loss of bromide, calculated reaction energy and barrier (gas phase, electronic energies; relative to the pair in contact; products in contact)

reaction energy, barrier in kcal/mol
BrCCBr.[BH4-] → B.CCBr.[Br-]: -17.5 ± 0.6, 17.1 ± 0.5
C=C[O-].CCBr → C=C.C=CO.[Br-]: -23.7 ± 0.5, 14.2 ± 0.4
Cc1ccc(C(C)Br)cc1.[F-] → C=c1ccc(=CC)cc1.F.[Br-]: -3.1 ± 0.8, 11.8 ± 0.8
CC(=O)CC(C)Br.[Cl-] → C/C=C/C(C)=O.Cl.[Br-]: 10.6 ± 0.6, 21.7 ± 0.6
C=C(C)CCBr.[C-]#N → C#N.C=CC(=C)C.[Br-]: -10.0 ± 0.6, 16.5 ± 0.7
C#CCCBr.[Cl-] → C#CC=C.Cl.[Br-]: -1.5 ± 0.5, 22.8 ± 0.5
BrCCOc1ccccc1.[OH-] → C=COc1ccccc1.O.[Br-]: -36.4 ± 0.8, 3.5 ± 0.8
C#CC(C)Br.[C-]#N → C#CC=C.C#N.[Br-]: -15.4 ± 0.6, 20.2 ± 0.6
COC(C)Br.[F-] → CC(C)=O.F.[Br-]: -59.1 ± 0.6, 50.1 ± 2.0
CSCCBr.[OH-] → C=CSC.O.[Br-]: -47.0 ± 0.5, 3.0 ± 0.4